Substituent effects on [R]C1=CC1 with phosphaethene (addition), calculated (gas phase, no zero-point energy; relative to separate molecules; lowest routes found; ±0.5 kcal/mol)

R = acetoxy: C=P.CC(=O)OC1=CC1 → CPC1C=C1OC(C)=O

barrier, reaction energy (kcal/mol)
- acetoxy  12  -29
- isopropyl  13  -30
- aminomethyl  14  -30
- hydroxy  13  -30
- methoxy  12  -30
- methylthio  9  -30